Computed reactions, easiest found (gas phase, electronic energies; products apart; machine-learned potential)

C=CN(CN)OC

| product | reaction energy (kcal/mol) | barrier (kcal/mol) | kind |
|---|---|---|---|
| C/C=N/CN.C=O | -22.1 ± 0.5 | 34.6 ± 0.5 | loss of formaldehyde |
| C/C=N\CN.C=O | -20.4 ± 0.5 | 40.5 ± 0.6 | loss of formaldehyde |
| C/C=N\OC.C=N | 10.2 ± 0.5 | 45.5 ± 0.5 |  |
| C=C=NCN.CO | -10.0 ± 0.5 | 72.3 ± 0.5 | loss of methanol |

* * *

CC(=O)NCC(=O)O

| product | reaction energy (kcal/mol) | barrier (kcal/mol) | kind |
|---|---|---|---|
| CC1(O)NCC(=O)O1 | 13.1 ± 0.6 | 37.9 ± 0.6 |  |
| CC(=O)NC=C(O)O | 19.7 ± 0.6 | 39.4 ± 0.6 |  |
| C/C(O)=N\CC(=O)O | 14.0 ± 0.6 | 48.9 ± 0.6 | [1,3] hydrogen shift |
| CC1=NCC(O)(O)O1 | 19.0 ± 0.6 | 50.4 ± 0.6 |  |
| C/C(O)=N/CC(=O)O | 13.8 ± 0.6 | 56.1 ± 0.6 |  |
| CC(=O)N1CC1(O)O | 44.7 ± 0.6 | 61.5 ± 0.6 |  |
| C=C1NCC(O)(O)O1 | 33.6 ± 0.6 | 64.7 ± 0.6 |  |
| C=C(O)NCC(=O)O | 25.1 ± 0.6 | 70.2 ± 0.6 | [1,3] hydrogen shift |
| CNC(C)=O.O=C=O | -3.8 ± 0.6 | 78.1 ± 0.6 | loss of carbon dioxide |
| CC(=O)NC=C=O.O | 42.3 ± 0.6 | 80.3 ± 0.6 | loss of water |
| C.O=C=NCC(=O)O | 17.5 ± 0.6 | 88.0 ± 0.6 | loss of methane |

* * *

CS/C=C(\S)O/C(C#N)=C/O

| product | reaction energy (kcal/mol) | barrier (kcal/mol) | kind |
|---|---|---|---|
| CS/C=C(\S)OC(=C=N)C=O | 17.9 ± 0.8 | 44.8 ± 0.8 | [1,5] hydrogen shift |
| CS/C=C1/O[C@H](C#N)[C@@H](O)S1 | -17.9 ± 0.8 | 48.9 ± 2.1 |  |
| C.N#C/C(=C\O)OC(=S)C=S | 8.5 ± 0.8 | 54.2 ± 0.8 | loss of methane |

* * *

C#C/C=C(\C)[SiH3]

| product | reaction energy (kcal/mol) | barrier (kcal/mol) | kind |
|---|---|---|---|
| C=C=CC(=C)[SiH3] | 0.0 ± 0.4 | 48.8 ± 0.4 | [1,5] hydrogen shift |
| C=C=CC(C)=[SiH2] | 17.1 ± 0.4 | 71.3 ± 0.4 | [1,5] hydrogen shift |